Isomers, calculated energies in kcal/mol (electronic energies, gas phase; best shapes found; ±0.6 kcal/mol)

C[C@H]1N[C@H](Cl)[C]N(C)C1(F)F  0
CC(N)C(F)(F)N(C)C#CCl  10
CN(C#CCl)[C@H](F)[C@@](C)(N)F  12

---

CC#CC(S)C(=O)C(=O)OC  0
CO[C@]1(C=O)O[C@@]1(C)C#CS  37
COC(=C=O)OC(C)=C=CS  51

---

C/N=C(\C)C(C)C(=N)N  0
CN/C(C)=C(/C)C(=N)N  1
C/N=C(\C)C(C)=C(N)N  3
C/N=C(\C)C(C)/N=C/N  8
C=N[C@]1(C)[C@@H](C)C1(N)N  26

---

O=C=C(C=S)CCl  0
O=CC(=C=S)CCl  4
O=C/C(C=S)=C\Cl  8
S=C(Cl)C1=COC1  21
S=C1OC=C1CCl  25
O=CC1=C(S)C1Cl  33

---

C[C@@H]1C[C@@H](C)[C@](C)(N)O1  0
C[C@@H]1C[C@@H](C)[C@@](C)(N)O1  0
CCCC(C)OC(C)=N  5
CC(=N)[C@H](C)C[C@@H](C)O  10

---

CC(=O)/C(=N\N)C(N)N  0
C=C(O)/C(=N\N)C(N)N  8
C/C(O)=C(/N=N)C(N)N  11